Calculated relative energies of isomers, kcal/mol (gas phase, no zero-point energy; best shapes found; ±0.6 kcal/mol)

C[C@@]12CCC[C@@H](CC1=S)O2 < CC1=CCCC(O)CC1=S < CC1(O)CCC=CCC1=S < C=C1CCCC(O)CC1=S < C[C@@]12CCC[C@@H](C=C1[S-])[OH+]2
0.0, 12.9, 13.9, 15.3, 47.4

C[C@@H]1C(=S)C[C@@]1(C)F < CC(=C=S)C(C)(C)F < C=C(S)/C(C)=C(\C)F < CC1=C(S)CC1(C)F
0.0, 1.2, 2.3, 3.6

CCSCCN=C=S < C=C/N=C(\S)SCC < CCSC(=S)N1CC1 < SC1(N2CC2)CCS1
0.0, 13.0, 22.3, 33.9

CC(=C=O)C(=N)F < C/N=C(\F)C=C=O < CNC(F)=C=C=O
0.0, 8.1, 17.5

CC1OCON=C1C=C=O < CC1OCONC1=C=C=O < O/C=C1/CC2OCON=C12 < CC1OCON=C1C#CO < C=C/C(C#CO)=N\OCO < CC1=C(C#CO)[N-][OH+]CO1
0.0, 17.5, 20.2, 32.0, 38.3, 89.6

CN1CCC(CCS)C1 < CN(C)CCC1CCS1 < CN(C)C/C=C/CCS
0.0, 15.6, 17.0